Computed reactant, transition state and product (electronic energies, gas phase; from a machine-learned potential, ±0.9 kcal/mol)

CC1C=CC(=C=C=C=S)N1C → C=[N+]1/C(=C/C#C[S-])C=CC1C ([1,4] hydrogen shift)

Start (Å)
C 0.76 1.38 -2.26
C 0.84 0.20 -1.31
C 0.16 -1.05 -1.81
C -0.67 -1.54 -0.87
C -0.62 -0.67 0.30
C -1.15 -0.91 1.49
C -1.68 -1.15 2.63
C -2.19 -1.39 3.78
S -2.83 -1.69 5.18
N 0.13 0.46 -0.05
C 0.83 1.18 0.99
H 1.31 1.16 -3.18
H 1.20 2.27 -1.81
H -0.27 1.59 -2.51
H 1.90 -0.03 -1.09
H 0.34 -1.46 -2.78
H -1.28 -2.42 -0.93
H 1.64 0.59 1.43
H 1.24 2.10 0.58
H 0.13 1.44 1.78

Saddle point (Å), 36.3 kcal/mol above the start
C 0.51 1.46 -2.27
C 0.85 0.24 -1.43
C 0.11 -1.01 -1.83
C -0.62 -1.48 -0.81
C -0.40 -0.62 0.34
C -0.44 -0.76 1.73
C -1.29 -1.18 2.65
C -1.99 -1.50 3.65
S -2.91 -1.91 4.87
N 0.39 0.41 -0.05
C 0.85 1.21 0.99
H 0.85 1.31 -3.30
H 1.01 2.34 -1.87
H -0.56 1.63 -2.27
H 1.93 0.07 -1.43
H 0.18 -1.43 -2.82
H -1.24 -2.36 -0.80
H 0.59 0.12 1.94
H 1.84 1.63 0.84
H 0.12 1.90 1.41

Product (Å), 3.3 kcal/mol from the start
C 0.49 1.39 -2.20
C 0.95 0.22 -1.34
C 0.11 -1.01 -1.54
C -0.55 -1.30 -0.42
C -0.19 -0.36 0.63
C -0.67 -0.31 1.93
C -1.57 -1.20 2.42
C -2.41 -2.02 2.87
S -3.47 -3.07 3.43
N 0.73 0.52 0.11
C 1.39 1.50 0.69
H 0.62 1.14 -3.25
H 1.07 2.29 -1.98
H -0.56 1.59 -2.02
H 2.01 0.03 -1.48
H 0.06 -1.52 -2.49
H -1.25 -2.10 -0.25
H -0.31 0.48 2.59
H 2.10 2.07 0.11
H 1.22 1.71 1.74

Changing bonds at start, saddle and product (Å; atoms numbered as listed): C11–H18 1.10, 1.47, 2.74; C6–H18 3.17, 1.37, 1.09


O=C1NC(=O)[C@@H](CCO)[C@H]1[C@@H]1CO1 → NC(=O)[C@H]([C@@H]1CO1)[C@@H]1CCOC1=O

Start (Å)
O -2.93 0.06 0.65
C -1.94 0.25 -0.00
N -1.55 1.48 -0.49
C -0.40 1.44 -1.28
O -0.03 2.33 -2.00
C 0.24 0.08 -1.06
C -0.94 -0.77 -0.55
C 1.41 0.15 -0.06
C 2.33 1.35 -0.25
O 1.78 2.53 0.33
C -0.57 -1.89 0.39
C -1.46 -2.41 1.44
O -0.35 -1.56 1.76
H -2.12 2.30 -0.41
H 0.61 -0.26 -2.02
H -1.45 -1.23 -1.41
H 1.99 -0.77 -0.16
H 1.03 0.17 0.96
H 3.31 1.13 0.19
H 2.47 1.59 -1.30
H 1.80 2.42 1.29
H 0.17 -2.57 -0.01
H -1.33 -3.44 1.75
H -2.42 -1.96 1.58

Saddle point (Å), 52.3 kcal/mol above the start
O -2.67 0.20 0.95
C -1.62 0.46 0.38
N -1.03 1.68 0.31
C 0.09 1.46 -1.42
O -0.27 1.99 -2.39
C 0.41 0.03 -1.02
C -0.89 -0.58 -0.48
C 1.55 0.06 0.00
C 2.23 1.41 -0.15
O 1.17 2.35 -0.41
C -0.65 -1.92 0.16
C -1.45 -2.47 1.25
O -0.14 -1.93 1.49
H -1.68 2.41 0.60
H 0.71 -0.46 -1.94
H -1.57 -0.74 -1.33
H 2.25 -0.76 -0.16
H 1.15 -0.05 1.00
H 2.75 1.72 0.75
H 2.90 1.45 -1.00
H 0.34 2.16 0.26
H -0.15 -2.63 -0.50
H -1.51 -3.55 1.35
H -2.26 -1.88 1.64

Product (Å), -1.3 kcal/mol from the start
O -2.86 0.01 0.70
C -1.73 0.37 0.45
N -1.21 1.49 1.04
C 0.39 1.53 -1.52
O -0.48 1.98 -2.20
C 0.48 0.13 -0.94
C -0.87 -0.44 -0.51
C 1.58 0.24 0.11
C 2.40 1.41 -0.42
O 1.46 2.25 -1.11
C -0.64 -1.85 -0.01
C -1.39 -2.52 1.05
O -0.09 -1.97 1.31
H -1.88 2.06 1.53
H 0.84 -0.50 -1.76
H -1.50 -0.52 -1.41
H 2.17 -0.67 0.21
H 1.16 0.46 1.09
H 2.87 2.01 0.35
H 3.16 1.08 -1.13
H -0.40 1.96 0.67
H -0.15 -2.48 -0.74
H -1.42 -3.60 1.05
H -2.21 -2.00 1.52

Changing bonds at start, saddle and product (Å; atoms numbered as listed): N3–C4 1.39, 2.07, 3.01; O10–H21 0.96, 1.09, 2.60; N3–H21 3.91, 1.45, 1.00; C4–O10 2.92, 1.72, 1.36


CO[C@H]1C(=O)NC(=O)[C@@H]1C1CCC1 → C=O.O=C1NC(O)=CC1C1CCC1 (loss of formaldehyde)

Start (Å)
O -1.29 2.94 -0.05
C -1.20 1.74 -0.14
N -2.03 0.83 0.47
C -1.68 -0.50 0.26
O -2.30 -1.44 0.68
C -0.38 -0.51 -0.52
C -0.20 0.94 -0.98
C 0.79 -1.00 0.33
C 0.76 -2.40 0.98
C 1.54 -1.79 2.17
C 1.02 -0.40 1.74
O -0.53 1.04 -2.34
C -0.19 2.29 -2.92
H -2.84 1.09 1.01
H -0.50 -1.15 -1.40
H 0.82 1.32 -0.80
H 1.70 -0.89 -0.26
H -0.25 -2.67 1.27
H 1.22 -3.21 0.43
H 1.30 -2.14 3.17
H 2.62 -1.87 2.02
H 0.07 -0.18 2.24
H 1.68 0.46 1.83
H 0.88 2.48 -2.82
H -0.45 2.22 -3.97
H -0.74 3.11 -2.46

Saddle point (Å), 68.1 kcal/mol above the start
O -0.97 2.97 -0.69
C -0.78 1.75 -0.37
N -1.78 0.93 0.14
C -1.43 -0.41 0.10
O -2.12 -1.32 0.47
C -0.01 -0.47 -0.47
C 0.26 0.96 -0.83
C 1.00 -1.03 0.52
C 0.82 -2.45 1.10
C 1.42 -1.92 2.42
C 1.05 -0.49 1.97
O -0.43 1.09 -2.69
C -0.89 2.23 -3.08
H -2.69 1.26 0.44
H -0.04 -1.09 -1.37
H 1.23 1.35 -1.09
H 2.00 -0.95 0.07
H -0.24 -2.68 1.21
H 1.32 -3.27 0.59
H 0.98 -2.28 3.35
H 2.50 -2.06 2.45
H 0.05 -0.22 2.31
H 1.74 0.32 2.19
H -0.22 2.90 -3.62
H -1.96 2.27 -3.34
H -1.02 2.94 -1.87

Product (Å), 28.8 kcal/mol from the start
O -0.41 3.48 -0.45
C -0.24 2.14 -0.45
N -1.39 1.41 -0.13
C -1.12 0.06 -0.14
O -1.92 -0.80 0.12
C 0.35 -0.09 -0.53
C 0.80 1.34 -0.72
C 1.16 -0.83 0.52
C 0.79 -2.28 0.92
C 1.21 -1.93 2.37
C 1.04 -0.44 2.01
O -1.04 0.34 -3.46
C -2.18 0.54 -3.13
H -2.23 1.82 0.23
H 0.38 -0.64 -1.47
H 1.78 1.66 -1.02
H 2.21 -0.80 0.23
H -0.28 -2.43 0.85
H 1.31 -3.09 0.42
H 0.60 -2.33 3.18
H 2.25 -2.17 2.55
H 0.02 -0.10 2.24
H 1.75 0.28 2.41
H -2.72 1.45 -3.45
H -2.73 -0.17 -2.49
H 0.42 3.89 -0.70

Bond lengths, start to saddle to product (Å; atoms in order): C7–O12 1.41, 1.98, 3.45; C13–H26 1.09, 1.41, 4.89; O1–H26 2.47, 1.18, 0.96